Lowest calculated barriers found (gas phase, electronic energies; products apart, ions in contact; closed-shell steps only; machine-learned potential)

{"reactant": "COCC(=O)SCC(C)C", "reactions_kcal_mol": [{"product": "C=C(C)C.COCC(O)=S", "barrier": 58, "reaction_energy": 27, "error": 1}, {"product": "CC(C)CS.COC=C=O", "barrier": 67, "reaction_energy": 46, "error": 1}, {"product": "C=C(O)SCC(C)C.C=O", "barrier": 70, "reaction_energy": 29, "error": 1, "type": "loss of formaldehyde"}, {"product": "COCSCC(C)C.[C-]#[O+]", "barrier": 83, "reaction_energy": 13, "error": 1, "type": "loss of carbon monoxide"}]}


{"reactant": "C[Si](C)(C)CC(=O)SCC#N", "reactions_kcal_mol": [{"product": "C=C(O[Si](C)(C)C)SCC#N", "barrier": 37, "reaction_energy": -4, "error": 1, "type": "[1,3] shift of a group"}, {"product": "C[Si](C)(C)/C=C(\\O)SCC#N", "barrier": 66, "reaction_energy": 20, "error": 1, "type": "[1,3] hydrogen shift"}, {"product": "C[Si](C)(C)CC1(O)N=C=CS1", "barrier": 87, "reaction_energy": 74, "error": 2}, {"product": "CC1=N[Si](C)(C)CC(=O)SC1", "barrier": 88, "reaction_energy": -11, "error": 1}, {"product": "C=C=NOC(=S)C[Si](C)(C)C", "barrier": 91, "reaction_energy": 74, "error": 2, "type": "[3,3] sigmatropic shift"}]}


{"reactant": "CC(=O)SCCO", "reactions_kcal_mol": [{"product": "CC1(O)OCCS1", "barrier": 45, "reaction_energy": 3, "error": 1}, {"product": "CC(=O)OCCS", "barrier": 47, "reaction_energy": -4, "error": 1}, {"product": "C=CO.CC(O)=S", "barrier": 59, "reaction_energy": 25, "error": 1}, {"product": "CC(=S)OCCO", "barrier": 63, "reaction_energy": 14, "error": 1, "type": "[1,3] shift of a group"}, {"product": "C=CSC(C)=O.O", "barrier": 64, "reaction_energy": 14, "error": 1, "type": "loss of water"}, {"product": "C=C(O)SCCO", "barrier": 72, "reaction_energy": 22, "error": 1, "type": "[1,3] hydrogen shift"}, {"product": "C=O.CSC(C)=O", "barrier": 95, "reaction_energy": 20, "error": 1, "type": "loss of formaldehyde"}]}


{"reactant": "COCCC(=O)SCC(N)=O", "reactions_kcal_mol": [{"product": "COCCC(=O)SCC(=N)O", "barrier": 48, "reaction_energy": 12, "error": 1, "type": "[1,3] hydrogen shift"}, {"product": "N=C=O.[CH2-]/[S+]=C(\\O)CCOC", "barrier": 75, "reaction_energy": 72, "error": 1, "type": "loss of isocyanic acid"}, {"product": "COCCC(=O)S/C=C(\\[NH3+])[O-]", "barrier": 77, "reaction_energy": 36, "error": 1, "type": "[1,3] hydrogen shift"}, {"product": "COCCSCC(N)=O.[C-]#[O+]", "barrier": 95, "reaction_energy": 17, "error": 2, "type": "loss of carbon monoxide"}]}


{"reactant": "O=C(CCc1ccccc1)SCC1CC1", "reactions_kcal_mol": [{"product": "C=C1CC1.OC(=S)CCc1ccccc1", "barrier": 65, "reaction_energy": 39, "error": 1}, {"product": "C=CCCSC(=O)CCc1ccccc1", "barrier": 72, "reaction_energy": -6, "error": 2}]}


{"reactant": "COCCC(=O)SCP(C)C", "reactions_kcal_mol": [{"product": "C=CC(=O)SCP(C)C.CO", "barrier": 57, "reaction_energy": 16, "error": 1, "type": "loss of methanol"}, {"product": "CP(C)CSC1CCOCO1", "barrier": 96, "reaction_energy": 4, "error": 1}]}


{"reactant": "Cc1ccc(CC(=O)SCC2CO2)cc1", "reactions_kcal_mol": [{"product": "Cc1ccc(CC(=O)S/C=C/CO)cc1", "barrier": 62, "reaction_energy": -10, "error": 1}, {"product": "CC(=O)CSC(=O)Cc1ccc(C)cc1", "barrier": 64, "reaction_energy": -28, "error": 2}]}


{"reactant": "O=C(CCCl)SCOC(F)(F)F", "reactions_kcal_mol": [{"product": "C=[S+]C(=O)CCCl.[O-]C(F)(F)F", "barrier": 60, "reaction_energy": 44, "error": 1, "type": "dissociation"}, {"product": "C=CC(=O)SCOC(F)(F)F.Cl", "barrier": 61, "reaction_energy": 18, "error": 1, "type": "loss of hydrogen chloride"}, {"product": "FC(F)(F)OCS.O=C=CCCl", "barrier": 70, "reaction_energy": 34, "error": 1}, {"product": "O/C(=C\\CCl)SCOC(F)(F)F", "barrier": 71, "reaction_energy": 17, "error": 1, "type": "[1,3] hydrogen shift"}, {"product": "C=C.O=C(Cl)SCOC(F)(F)F", "barrier": 72, "reaction_energy": 26, "error": 1, "type": "loss of ethylene"}, {"product": "O[C@]1(SCOC(F)(F)F)C[C@H]1Cl", "barrier": 88, "reaction_energy": 28, "error": 2}, {"product": "C=O.FC(F)(F)OC(=S)CCCl", "barrier": 102, "reaction_energy": 32, "error": 1, "type": "loss of formaldehyde"}, {"product": "FC(F)(F)OC=S.O=CCCCl", "barrier": 112, "reaction_energy": 29, "error": 1}]}


{"reactant": "N#CCCSC(=O)CC1CCC1", "reactions_kcal_mol": [{"product": "C=C.C=CCC(=O)SCCC#N", "barrier": 69, "reaction_energy": 24, "error": 2, "type": "retro-[2+2] cycloaddition"}, {"product": "C=CC(C)CC(=O)SCCC#N", "barrier": 81, "reaction_energy": -4, "error": 2}, {"product": "C1=CCC1.CC(=O)SCCC#N", "barrier": 93, "reaction_energy": 28, "error": 2}]}


{"reactant": "CC(=O)CC(=O)SCc1ccncc1", "reactions_kcal_mol": [{"product": "C/C(O)=C/C(=O)SCc1ccncc1", "barrier": 62, "reaction_energy": -4, "error": 1, "type": "[1,3] hydrogen shift"}, {"product": "C=C(O)CC(=O)SCc1ccncc1", "barrier": 72, "reaction_energy": 10, "error": 1, "type": "[1,3] hydrogen shift"}, {"product": "C.O=C=CC(=O)SCc1ccncc1", "barrier": 87, "reaction_energy": 20, "error": 1, "type": "loss of methane"}]}


{"reactant": "CC(=O)SC[N+](=O)[O-]", "reactions_kcal_mol": [{"product": "C=S.CC(=O)ON=O", "barrier": 47, "reaction_energy": 22, "error": 1}, {"product": "CC1(O)O[N+]([O-])=CS1", "barrier": 49, "reaction_energy": 17, "error": 1}, {"product": "CC(=O)S/C=[N+](\\[O-])O", "barrier": 62, "reaction_energy": 12, "error": 1, "type": "[1,3] hydrogen shift"}, {"product": "CC(=O)SCON=O", "barrier": 62, "reaction_energy": 1, "error": 1, "type": "[1,2] shift of a group"}, {"product": "C=C=O.O=[N+]([O-])CS", "barrier": 65, "reaction_energy": 34, "error": 1, "type": "loss of ketene"}]}


{"reactant": "C#CCCC(=O)SC", "reactions_kcal_mol": [{"product": "C=C=COC(=C)SC", "barrier": 58, "reaction_energy": 33, "error": 1, "type": "[3,3] sigmatropic shift"}, {"product": "CSC1=CC(=O)CC1", "barrier": 74, "reaction_energy": -33, "error": 1}, {"product": "C#CC/C=C(\\O)SC", "barrier": 75, "reaction_energy": 20, "error": 1, "type": "[1,3] hydrogen shift"}, {"product": "CSC1CC=C=CO1", "barrier": 84, "reaction_energy": 38, "error": 1}, {"product": "CSC1(O)C=C=CC1", "barrier": 85, "reaction_energy": 53, "error": 1}, {"product": "CSC12CCC1=CO2", "barrier": 87, "reaction_energy": 48, "error": 1}, {"product": "CSC1=CCC=CO1", "barrier": 94, "reaction_energy": -8, "error": 1}]}